Computed reactions, easiest found (gas phase, no zero-point energy; products apart; ±1.5 kJ/mol)

Reactant: C/N=N/CO
Product: C=O.CN=N
Barrier: 211 kJ/mol
Reaction energy: 94 kJ/mol

Reactant: C/N=N/CO
Product: C[N-]/[NH+]=C\O
Barrier: 228 kJ/mol
Reaction energy: 79 kJ/mol

Reactant: C/N=N/CO
Product: CN/N=C/O
Barrier: 272 kJ/mol
Reaction energy: -12 kJ/mol

Reactant: C/N=N/CO
Product: C=NNCO
Barrier: 284 kJ/mol
Reaction energy: -1 kJ/mol

Reactant: C/N=N/CO
Product: C=N/N=C/O.[H][H]
Barrier: 348 kJ/mol
Reaction energy: 88 kJ/mol

Reactant: C/N=N/CO
Product: C=NN=C.O
Barrier: 349 kJ/mol
Reaction energy: 48 kJ/mol